Lowest calculated barriers found (gas phase, electronic energies; reactants and products apart; closed-shell steps only)

reactant: C/C(=N/PN)N(C)C
product: CC#N.CN(C)PN
barrier: 55 ± 1 kcal/mol
reaction energy: +5 ± 1 kcal/mol

* * *

reactant: C[C@@H](CN)SC[C@H](N)F
product: CC(CN)SCC=N.F
barrier: 42 ± 1 kcal/mol
reaction energy: +16 ± 1 kcal/mol

reactant: C[C@@H](CN)SC[C@H](N)F
product: CSC(C)CN.N=CF
barrier: 108 ± 1 kcal/mol
reaction energy: +20 ± 1 kcal/mol

reactant: C[C@@H](CN)SC[C@H](N)F
product: C=N.CCSCC(N)F
barrier: 109 ± 1 kcal/mol
reaction energy: +24 ± 1 kcal/mol

* * *

reactant: OC(=S)C1(F)CCS1
product: O=C(S)C1(F)CCS1
barrier: 29 ± 1 kcal/mol
reaction energy: -4 ± 1 kcal/mol

reactant: OC(=S)C1(F)CCS1
product: O=C1SC1(F)CCS
barrier: 34 ± 1 kcal/mol
reaction energy: +9 ± 1 kcal/mol

reactant: OC(=S)C1(F)CCS1
product: F.OC(=S)C1=CCS1
barrier: 57 ± 1 kcal/mol
reaction energy: +11 ± 1 kcal/mol

reactant: OC(=S)C1(F)CCS1
product: C=C.OC(=S)C(F)=S
barrier: 64 ± 2 kcal/mol
reaction energy: +27 ± 1 kcal/mol

* * *

reactant: N=C1CO/C(=C\S)C1
product: C=C([NH-])CC(=O)C=[SH+]
barrier: 48 ± 2 kcal/mol
reaction energy: +39 ± 2 kcal/mol

reactant: N=C1CO/C(=C\S)C1
product: N=C1COC(C=S)C1
barrier: 78 ± 1 kcal/mol
reaction energy: +4 ± 1 kcal/mol

reactant: N=C1CO/C(=C\S)C1
product: [NH-]C1=COC(C=[SH+])C1
barrier: 79 ± 1 kcal/mol
reaction energy: +49 ± 2 kcal/mol

reactant: N=C1CO/C(=C\S)C1
product: N=C(C=C=CS)CO
barrier: 82 ± 1 kcal/mol
reaction energy: +21 ± 1 kcal/mol

reactant: N=C1CO/C(=C\S)C1
product: CO/C(=C\S)CC#N
barrier: 99 ± 1 kcal/mol
reaction energy: +4 ± 1 kcal/mol

* * *

reactant: CCC#CC(CCl)CC=O
product: C=COC(=C=CCCl)CC
barrier: 50 ± 1 kcal/mol
reaction energy: +18 ± 1 kcal/mol

reactant: CCC#CC(CCl)CC=O
product: C=C=O.CCC=C=CCCl
barrier: 69 ± 1 kcal/mol
reaction energy: +23 ± 1 kcal/mol

reactant: CCC#CC(CCl)CC=O
product: CCC#CC(/C=C/O)CCl
barrier: 69 ± 1 kcal/mol
reaction energy: +8 ± 1 kcal/mol

reactant: CCC#CC(CCl)CC=O
product: CCC1=C=C(CCl)CCO1
barrier: 70 ± 1 kcal/mol
reaction energy: +19 ± 1 kcal/mol

reactant: CCC#CC(CCl)CC=O
product: CC/C(Cl)=C1/CC1CC=O
barrier: 71 ± 1 kcal/mol
reaction energy: +3 ± 1 kcal/mol

reactant: CCC#CC(CCl)CC=O
product: CCC#CC(/C=C\O)CCl
barrier: 77 ± 1 kcal/mol
reaction energy: +6 ± 1 kcal/mol

reactant: CCC#CC(CCl)CC=O
product: CCC1=CC(CCl)C=CO1
barrier: 80 ± 1 kcal/mol
reaction energy: -23 ± 1 kcal/mol

reactant: CCC#CC(CCl)CC=O
product: CCC1=C=C(CCl)CC1O
barrier: 84 ± 2 kcal/mol
reaction energy: +38 ± 1 kcal/mol

reactant: CCC#CC(CCl)CC=O
product: CC=C=C1OCCC1CCl
barrier: 88 ± 1 kcal/mol
reaction energy: 0 ± 1 kcal/mol

* * *

reactant: C[C@@H]1C=C(O)NC[C@H]1C
product: C[C@H](C=C=O)[C@H](C)CN
barrier: 45 ± 1 kcal/mol
reaction energy: +18 ± 1 kcal/mol

reactant: C[C@@H]1C=C(O)NC[C@H]1C
product: C/C=C/C(=N)O.C=CC
barrier: 61 ± 1 kcal/mol
reaction energy: +25 ± 1 kcal/mol

reactant: C[C@@H]1C=C(O)NC[C@H]1C
product: C[C@@H]1C=C=NC[C@H]1C.O
barrier: 68 ± 1 kcal/mol
reaction energy: +53 ± 1 kcal/mol

reactant: C[C@@H]1C=C(O)NC[C@H]1C
product: C[C@@H]1C=C([OH2+])[N-]C[C@H]1C
barrier: 68 ± 1 kcal/mol
reaction energy: +66 ± 1 kcal/mol

reactant: C[C@@H]1C=C(O)NC[C@H]1C
product: C[C@@H]1CN=C(O)C[C@H]1C
barrier: 74 ± 1 kcal/mol
reaction energy: -13 ± 1 kcal/mol

* * *

reactant: ClC1(Cl)CC1
product: C=C(Cl)CCl
barrier: 59 ± 2 kcal/mol
reaction energy: -11 ± 1 kcal/mol

reactant: ClC1(Cl)CC1
product: Cl.ClC1=CC1
barrier: 73 ± 1 kcal/mol
reaction energy: +41 ± 1 kcal/mol

reactant: ClC1(Cl)CC1
product: CC=C(Cl)Cl
barrier: 101 ± 2 kcal/mol
reaction energy: -10 ± 1 kcal/mol

* * *

reactant: CC(=O)C/C=N\C1CC1
product: CC/C=N/C=C/C(C)=O
barrier: 49 ± 1 kcal/mol
reaction energy: -15 ± 1 kcal/mol

* * *

reactant: CC(C)(N)N
product: CC(C)=N.N
barrier: 58 ± 1 kcal/mol
reaction energy: +11 ± 1 kcal/mol

reactant: CC(C)(N)N
product: C=C(C)N.N
barrier: 72 ± 1 kcal/mol
reaction energy: +15 ± 1 kcal/mol

reactant: CC(C)(N)N
product: C.CC(=N)N
barrier: 88 ± 1 kcal/mol
reaction energy: +6 ± 1 kcal/mol

reactant: CC(C)(N)N
product: CC(N)CN
barrier: 108 ± 1 kcal/mol
reaction energy: +6 ± 1 kcal/mol

* * *

reactant: S=C1[SiH2]OSOC1COS
product: SO[C@@H]1S[C@@H]2[SiH2]OSO[C@@H]12
barrier: 57 ± 1 kcal/mol
reaction energy: 0 ± 1 kcal/mol

* * *

reactant: CC1=C(O)C(C)(P)CCO1
product: C=C.CC(=O)/C(O)=C(/C)P
barrier: 52 ± 1 kcal/mol
reaction energy: +20 ± 1 kcal/mol

reactant: CC1=C(O)C(C)(P)CCO1
product: C[C@@H]1OCC[C@@]2(C)P[C@@]12O
barrier: 64 ± 2 kcal/mol
reaction energy: +5 ± 1 kcal/mol

reactant: CC1=C(O)C(C)(P)CCO1
product: C[C@@H]1OCC[C@@](C)(P)C1=O
barrier: 65 ± 1 kcal/mol
reaction energy: -9 ± 1 kcal/mol

* * *

reactant: C1=NCCC1.C=C(F)ONC
product: CNOC(F)CN1C=CCC1
barrier: 49 ± 1 kcal/mol
reaction energy: -17 ± 1 kcal/mol

reactant: C1=NCCC1.C=C(F)ONC
product: CNOC(F)CC1=NCCC1
barrier: 89 ± 1 kcal/mol
reaction energy: -33 ± 1 kcal/mol